Substituent effects on [R]CC(=O)Cl with 2-methoxybutadiene ([4+2] cycloaddition), calculated (gas phase, no zero-point energy; relative to separate molecules; lowest routes found; machine-learned potential, ±0.8 kcal/mol)

R = cyanomethyl: C=CC(=C)OC.N#CCCC(=O)Cl → COC1=CCC(Cl)(CCC#N)OC1

| R | barrier (kcal/mol) | reaction energy (kcal/mol) |
|---|---|---|
| hydroxy | 29.3 | -15.5 |
| trifluoromethyl | 32.4 | -14.7 |
| cyanomethyl | 33.1 | -20.4 |
| H | 33.9 | -18.2 |
| methylthio | 35.3 | -18.6 |